Computed reactions and barriers (gas phase, electronic energies; reactants and products apart; closed-shell steps only; from a machine-learned potential)

reactant: CC(=O)NC=[C:1]=[CH2:2].N[OH:3]
product: CC(=O)N/C=[C:1](/[CH3:2])[O:3]N
bonds: broken O3–H4; formed C1–O3, C2–H4
barrier: 2.10 ± 0.03 eV
reaction energy: -1.50 ± 0.03 eV

reactant: CC(=O)NC=[C:1]=[CH2:2].N[OH:3]
product: CC(=O)N/C=[CH:1]/[CH2:2][O:3]N
bonds: broken O3–H4; formed C1–H4, C2–O3
barrier: 2.13 ± 0.03 eV
reaction energy: -1.29 ± 0.03 eV

reactant: CC(=O)NC=[C:1]=[CH2:2].N[OH:3]
product: CC(=O)N/C=[CH:1]\[CH2:2][O:3]N
bonds: broken O3–H4; formed C1–H4, C2–O3
barrier: 2.22 ± 0.03 eV
reaction energy: -1.41 ± 0.03 eV

reactant: CC(O)[CH:1]1[CH2:2][CH2:3][CH2:4]1
product: CC(O)[CH:1]=[CH2:4].[CH2:2]=[CH2:3]
bonds: broken C1–C2, C3–C4
barrier: 2.92 ± 0.09 eV
reaction energy: 0.98 ± 0.01 eV

reactant: C1CC([CH:1]([CH3:2])[OH:3])C1
product: C1CC([CH:1]=[CH2:2])C1.[OH2:3]
bonds: broken C1–O3, C2–H4; formed O3–H4
barrier: 2.99 ± 0.01 eV
reaction energy: 0.65 ± 0.01 eV

reactant: C1CC([CH:1]([CH3:2])[OH:3])C1
product: C1CC([CH:1]=[O:3])C1.[CH4:2]
bonds: broken C1–C2, O3–H4; formed C2–H4
barrier: 3.83 ± 0.01 eV
reaction energy: 0.50 ± 0.01 eV

reactant: C[CH:1]([OH:2])[CH:3]1CCC1
product: C1C[CH2:3]C1.C[CH:1]=[O:2]
bonds: broken C1–C3, O2–H4; formed C3–H4
barrier: 3.89 ± 0.01 eV
reaction energy: 0.69 ± 0.01 eV

reactant: CC(=[O:1])[O:2][CH:3]1CS[CH2:4]1
product: C1S[CH:4]=[CH:3]1.CC([OH:1])=[O:2]
bonds: broken O2–C3, C4–H5; formed O1–H5
barrier: 2.44 ± 0.02 eV
reaction energy: 0.82 ± 0.02 eV

reactant: CC(=O)O[CH:1]1[CH2:2][S:3][CH2:4]1
product: CC(=O)O[CH:1]=[CH2:4].[CH2:2]=[S:3]
bonds: broken C1–C2, S3–C4
barrier: 2.71 ± 0.09 eV
reaction energy: 1.38 ± 0.02 eV

reactant: CC(=O)O[CH:1]1C[S:2][CH2:3]1
product: CC(=O)O[C:1](C[SH:2])=[CH2:3]
bonds: broken C1–H4, S2–C3; formed S2–H4
barrier: 3.06 ± 0.09 eV
reaction energy: 0.17 ± 0.02 eV

reactant: CC(=O)OC1[CH2:1][S:2][CH2:3]1
product: CC(=O)OC([CH3:1])[CH:3]=[S:2]
bonds: broken C1–S2, C3–H4; formed C1–H4
barrier: 3.06 ± 0.09 eV
reaction energy: 0.05 ± 0.02 eV

reactant: C1SCC1OC([CH3:1])=[O:2]
product: C1SCC1OC(=[CH2:1])[OH:2]
bonds: broken C1–H3; formed O2–H3
barrier: 3.22 ± 0.02 eV
reaction energy: 1.24 ± 0.02 eV

reactant: O=[C:2]([CH3:1])[O:3]C1CSC1
product: C1SCC1[OH:3].O=[C:2]=[CH2:1]
bonds: broken C1–H4, C2–O3; formed O3–H4
barrier: 3.35 ± 0.02 eV
reaction energy: 1.75 ± 0.02 eV

reactant: CC#C[C@@:1]12[C@@H](CC[CH2:2]1)[O:3]2
product: CC#C[C:1]1=[CH:2]CCC1[OH:3]
bonds: broken C1–O3, C2–H4; formed O3–H4
barrier: 2.57 ± 0.02 eV
reaction energy: -0.53 ± 0.02 eV

reactant: C(#C[C@:2]12CCC[C@H]1[O:3]2)[CH3:1]
product: C(=C=[C:2]1CCCC1[OH:3])=[CH2:1]
bonds: broken C1–H4, C2–O3; formed O3–H4
barrier: 2.71 ± 0.02 eV
reaction energy: 0.05 ± 0.02 eV

reactant: CC#C[C@]12CC[CH2:1][C@H:2]1[O:3]2
product: CC#CC1([OH:3])CC[CH:1]=[CH:2]1
bonds: broken C1–H4, C2–O3; formed O3–H4
barrier: 2.82 ± 0.02 eV
reaction energy: -0.30 ± 0.02 eV

reactant: C[C:1]#C[C@:2]12CC[CH2:3][C@H:4]1O2
product: C[CH:1]=C=[C:2]1CC[CH:3]=[CH:4]O1
bonds: broken C2–C4, C3–H5; formed C1–H5
barrier: 3.19 ± 0.02 eV
reaction energy: -0.12 ± 0.02 eV

reactant: C(#C[C@:2]12CCC[C@H:3]1O2)[CH3:1]
product: C(=C=[C:2]1CCC[CH2:3]O1)=[CH2:1]
bonds: broken C1–H4, C2–C3; formed C3–H4
barrier: 3.74 ± 0.02 eV
reaction energy: 0.32 ± 0.02 eV

reactant: C[C:1]#C[C@:2]12CCC[C@H:3]1[O:4]2
product: C[CH:1]=C=[C:2]1CCC[C:3]1=[O:4]
bonds: broken C2–O4, C3–H5; formed C1–H5
barrier: 3.90 ± 0.09 eV
reaction energy: -1.01 ± 0.02 eV

reactant: CC(=O)CC=[C:1]=[CH2:2].[O+](=[O:3])[O-:4]
product: CC(=O)C/C=[C:1]1\[CH2:2][O:3]O[O:4]1
bonds: formed C1–O4, C2–O3
barrier: 0.28 ± 0.02 eV
reaction energy: -2.94 ± 0.04 eV

reactant: C=[C:2]=[CH:1]P(C)C.O[c:3]1cc[cH:4]cc1
product: C=[C:2]1[C@@H:1](P(C)C)[C@@H:4]2C=C[C@@:3]1(O)C=C2
bonds: formed C1–C4, C2–C3
barrier: 1.43 ± 0.04 eV
reaction energy: -0.21 ± 0.04 eV